Calculated barriers (gas phase, electronic energies; machine-learned potential, ±0.7 kcal/mol)

Reactions of C=CC(=O)C(=O)CC(=O)CN

| product | barrier (kcal/mol) | kind |
|---|---|---|
| N/C=C1/CC(=O)C(=O)CCO1 | 49 |  |
| C=CC(=O)/C(O)=C\C(=O)CN | 67 | [1,3] hydrogen shift |
| C=C=C(O)C(=O)CC(=O)CN | 77 | [1,3] hydrogen shift |

Reactions of CPNC#COCSC=O

| product | barrier (kcal/mol) | kind |
|---|---|---|
| C=P.N=C=COCSC=O | 45 |  |
| C[P-]NC=C=[O+]CSC=O | 51 | [1,3] hydrogen shift |
| C=S.CPNC#COC=O | 55 |  |
| CPNC#COCOC=S | 56 | [1,3] shift of a group |
| C=P.NC#COCSC=O | 68 |  |